[1,2] shift of a group: 6 computed examples (gas phase, no zero-point energy; ±0.6 kcal/mol)

(reaction energy; kcal/mol)
CC(CN)OOS → CC(CN)O[SH]=O: -52.7
CC1=C2NCC(C1)O2 → C[C@@]12[C]O[C@@H](CN1)C2: -13.8
N[C@@]1(N=O)C(=O)O[C@H]1O → NC1=C([O-])OC(O)[N+]1=O: -28.4
CBC1(C)C=CSNC1 → C[BH-]1CN[S+]=CC=C1C: 27.7
C=[B-](C#[O+])C(N)=O → C=BC(=O)C(N)=O: 26.6
CC(C)=C1NSSC1(C)C → CC(C)=C1[NH+]([S-])SC1(C)C: 40.6